Computed reactions, easiest found (gas phase, electronic energies; relative to the pair in contact; products in contact; from a machine-learned potential, ±0.8 kcal/mol)

{
  "reactant": "O=[N+]([O-])/C=C/C1CO1.O=[N+]=O",
  "reactions_kcal_mol": [
    {
      "product": "C1=C[O+]2CC12.O=NO[N+](=O)[O-]",
      "reaction_energy": 38.2,
      "barrier": 51.9
    }
  ]
}